Easiest reactions found, calculated (electronic energies, gas phase; products apart; from a machine-learned potential)

Reactions of CC/C(F)=C(/C/N=C\S)OC
* CC[C@H](F)[C@@]1(OC)CN=CS1, activation energy 35.3 ± 0.8 kcal/mol, ΔE = -25.0 ± 0.8 kcal/mol
* CC[C@]1(F)SC=NC[C@H]1OC, activation energy 56.5 ± 2.1 kcal/mol, ΔE = -21.2 ± 0.8 kcal/mol
* CCC1(F)[SH+][CH-]N=CC1OC, activation energy 74.4 ± 0.8 kcal/mol, ΔE = +36.2 ± 0.8 kcal/mol
* CC=C=C(C/N=C\S)OC.F, activation energy 82.6 ± 0.8 kcal/mol, ΔE = +27.0 ± 0.8 kcal/mol